Addition: 6 computed examples (gas phase, no zero-point energy; relative to separate molecules; closed-shell steps only; machine-learned potential)

barrier, reaction energy in kcal/mol
CCC(=O)C#N.C[C@@]1(N)N[C@@H]1F>>CC[C@@](O)(C#N)N1[C@H](F)[C@]1(C)N  31.5 ± 0.8  -12.3 ± 0.8
C/C=C(/N)P.NC#CS>>C[C@@H](C(N)=C=S)[C@H](N)P  19.9 ± 0.6  -30.9 ± 0.6
CCCC(=N)Br.C[SiH2]C(N)=S>>CCCC(Br)NSC(=N)[SiH2]C  91.3 ± 0.8  6.1 ± 0.8
C=C1PNC1=O.CNP(N)CBr>>CN(P(N)CBr)C1(C)PNC1=O  52.5 ± 0.8  -17.9 ± 0.8
F/C(Cl)=C1\CN1.O=C=C=C(N=O)N1OO1>>O=N/C(=C/C(=O)C(F)(Cl)C1=NC1)N1OO1  19.8 ± 2.3  -40.5 ± 2.3
C=C(S)C1=NC1=O.N#CCOC=O>>N#CCOC(O)CC(=S)C1=NC1=O  33.1 ± 0.9  -0.4 ± 0.9